Calculated reactions (electronic energies, gas phase; machine-learned potential)

reaction, barrier (kcal/mol)
C=C(C)/C=C(\O)SC>>CSC(=O)C=C(C)C,17.8 ± 0.6
C=C(C)/C=C(\O)SC>>C=C(C)/C=C/O.C=S,80.5 ± 2.1